Computed reactant, transition state and product (gas phase, no zero-point energy; machine-learned potential, ±0.02 eV)

C=C/C=C\Cl.[CH2-]C#N → C#CC=C.CC#N.[Cl-] (loss of chloride)

Start (Å)
C -0.73 -1.92 -1.01
C 0.22 -1.09 -1.48
C 0.62 0.11 -0.76
C 1.54 0.98 -1.15
Cl 2.46 0.83 -2.63
H -1.23 -1.72 -0.07
H -1.00 -2.80 -1.57
H 0.71 -1.30 -2.42
H 0.13 0.35 0.19
H 1.80 1.86 -0.59
C -0.60 1.39 2.36
C -1.33 0.23 2.16
N -1.90 -0.78 1.91
H -1.14 2.32 2.24
H 0.15 1.37 3.14

Saddle point (Å), 0.60 eV above the start
C -0.59 -1.75 -1.04
C 0.34 -0.85 -1.40
C 0.67 0.32 -0.61
C 1.58 1.21 -0.96
Cl 2.61 1.15 -2.50
H -1.15 -1.65 -0.12
H -0.80 -2.61 -1.67
H 0.88 -1.00 -2.34
H -0.02 0.57 0.65
H 1.87 2.09 -0.43
C -0.66 0.85 1.86
C -1.62 -0.16 2.16
N -2.37 -1.04 2.31
H -1.14 1.82 1.75
H 0.12 0.89 2.62

Product (Å), -1.06 eV from the start
C -1.82 -2.26 0.12
C -1.06 -2.27 -0.98
C -0.08 -1.27 -1.28
C 0.76 -0.44 -1.56
Cl 2.86 2.18 -1.64
H -1.73 -1.47 0.85
H -2.54 -3.04 0.28
H -1.17 -3.07 -1.71
H 1.26 1.78 0.20
H 1.49 0.33 -1.75
C 0.85 2.14 1.14
C -0.19 1.28 1.68
N -1.02 0.60 2.13
H 0.44 3.14 0.97
H 1.67 2.22 1.85

Bond lengths, start to saddle to product (Å; atoms in order): C3-H9 1.09, 1.46, 3.65; C4-Cl5 1.75, 1.85, 3.37; H9-C11 2.52, 1.39, 1.09